Computed reactions, easiest found (gas phase, no zero-point energy; relative to separate molecules; products apart, ions in contact; closed-shell steps only; machine-learned potential)

{"reactant": "C[C@H]1CC[C@H](Cl)CO1", "reactions_ev": [{"product": "CC1CCC=CO1.Cl", "barrier": 2.63, "reaction_energy": 0.71, "error": 0.03, "type": "loss of hydrogen chloride"}, {"product": "CC1CC=CCO1.Cl", "barrier": 2.88, "reaction_energy": 0.9, "error": 0.02, "type": "loss of hydrogen chloride"}, {"product": "C[C@H]1C[C@H](Cl)CCO1", "barrier": 3.02, "reaction_energy": 0.0, "error": 0.02}, {"product": "C/C=C/CC(Cl)CO", "barrier": 3.48, "reaction_energy": 0.63, "error": 0.02}, {"product": "C=C(Cl)CCC(C)O", "barrier": 3.68, "reaction_energy": 0.59, "error": 0.02}, {"product": "CCCCC(Cl)C=O", "barrier": 4.05, "reaction_energy": 0.33, "error": 0.09}, {"product": "CC[C@@H]1C[C@H](Cl)CO1", "barrier": 4.4, "reaction_energy": 0.28, "error": 0.02}]}

{"reactant": "C=C(O)C1(Br)NCS1", "reactions_ev": [{"product": "Br.C=C(O)C1=NCS1", "barrier": 0.62, "reaction_energy": 0.2, "error": 0.03, "type": "loss of hydrogen bromide"}, {"product": "C=C(O)C(=S)NCBr", "barrier": 1.4, "reaction_energy": -0.98, "error": 0.03}, {"product": "C=C(O)/C(Br)=[NH+]\\C[S-]", "barrier": 1.59, "reaction_energy": 1.16, "error": 0.09, "type": "ring opening"}, {"product": "C=C(O)/C(Br)=[NH+]/C[S-]", "barrier": 1.79, "reaction_energy": 1.06, "error": 0.09, "type": "ring opening"}]}

{"reactant": "CC(C)=NC=S.NN1C=CCC1", "reactions_ev": [{"product": "CC1(C)N=CS[C@H]2CCN(N)[C@H]21", "barrier": 0.83, "reaction_energy": -1.45, "error": 0.04, "type": "[4+2] cycloaddition"}, {"product": "CC(C)/N=C\\[S-].N[N+]1=CC=CC1", "barrier": 1.63, "reaction_energy": 0.35, "error": 0.04, "type": "hydrogen transfer between molecules"}]}

{"reactant": "C=C(Cl)/C(=C\\CC)N=N", "reactions_ev": [{"product": "CCC=C=C(C)Cl.N#N", "barrier": 0.74, "reaction_energy": -1.91, "error": 0.03, "type": "loss of nitrogen"}, {"product": "C/C=C/C(N=N)=C(\\C)Cl", "barrier": 1.72, "reaction_energy": -0.14, "error": 0.03, "type": "[1,5] hydrogen shift"}, {"product": "C=C(Cl)C1=NNC1CC", "barrier": 1.9, "reaction_energy": -0.04, "error": 0.03, "type": "ring closure (ring of 4)"}, {"product": "C=C(Cl)/C(=N\\N)C1CC1", "barrier": 4.23, "reaction_energy": -0.03, "error": 0.03}]}

{"reactant": "O=C(CS)C(S)Cl", "reactions_ev": [{"product": "OC(Cl)(C=S)CS", "barrier": 1.08, "reaction_energy": 0.13, "error": 0.02}, {"product": "O[C@]1([C@@H](S)Cl)CS1", "barrier": 1.71, "reaction_energy": 0.25, "error": 0.02}, {"product": "O[C@]1([C@H](S)Cl)CS1", "barrier": 1.78, "reaction_energy": 0.25, "error": 0.02}, {"product": "Cl.O=C(C=S)CS", "barrier": 2.03, "reaction_energy": 0.68, "error": 0.02, "type": "loss of hydrogen chloride"}, {"product": "O/C(CS)=C(\\S)Cl", "barrier": 2.89, "reaction_energy": 0.22, "error": 0.02, "type": "[1,3] hydrogen shift"}, {"product": "CS.O=C1SC1Cl", "barrier": 2.91, "reaction_energy": 1.16, "error": 0.02, "type": "loss of methanethiol"}, {"product": "O/C(=C/S)C(S)Cl", "barrier": 2.92, "reaction_energy": 0.4, "error": 0.02, "type": "[1,3] hydrogen shift"}]}

{"reactant": "C/C([O-])=C/[NH+]=N\\C=O.C=C1C(O)N1O", "reactions_ev": [{"product": "C=C1C(O)=[N+]1O.CC(=O)CN/N=C\\[O-]", "barrier": 2.57, "reaction_energy": 1.87, "error": 0.1, "type": "hydrogen transfer between molecules"}]}

{"reactant": "O=N[C@]1([C@@H](F)Cl)C=C[C@H]1Cl", "reactions_ev": [{"product": "O=N/C(=C/C=C/Cl)C(F)Cl", "barrier": 1.2, "reaction_energy": -0.63, "error": 0.09, "type": "ring opening"}, {"product": "O=N/C(=C\\C=C/Cl)C(F)Cl", "barrier": 1.7, "reaction_energy": -0.62, "error": 0.09, "type": "ring opening"}, {"product": "ON1[C@@H]2C=C(Cl)[C@@]21[C@@H](F)Cl", "barrier": 2.15, "reaction_energy": 0.68, "error": 0.09}, {"product": "O=N[C@]1(Cl)[C@H](F)C=C[C@H]1Cl", "barrier": 3.21, "reaction_energy": -0.89, "error": 0.03}]}

{"reactant": "C=C/C=C1\\CC1CO", "reactions_ev": [{"product": "OC/C=C1\\C=CCC1", "barrier": 1.83, "reaction_energy": -1.45, "error": 0.09, "type": "[1,5] shift of a group"}, {"product": "OC/C=C1/C=CCC1", "barrier": 1.88, "reaction_energy": -1.47, "error": 0.09, "type": "[1,5] shift of a group"}, {"product": "C/C=C\\C1=CC1CO", "barrier": 2.2, "reaction_energy": 0.54, "error": 0.02, "type": "[1,5] hydrogen shift"}, {"product": "C=CCC1=CC1.C=O", "barrier": 2.65, "reaction_energy": 1.69, "error": 0.01, "type": "loss of formaldehyde"}, {"product": "C=CCC(=C)/C=C/O", "barrier": 2.99, "reaction_energy": -0.81, "error": 0.01}, {"product": "C/C=C\\C1=C(CO)C1", "barrier": 3.32, "reaction_energy": 0.51, "error": 0.02, "type": "[1,5] hydrogen shift"}]}

{"reactant": "CCC(C)(C)CCCN", "reactions_ev": [{"product": "C.C=C(CC)CCCN", "barrier": 4.05, "reaction_energy": 0.86, "error": 0.09, "type": "loss of methane"}, {"product": "C=C(C)CCCN.CC", "barrier": 4.86, "reaction_energy": 0.93, "error": 0.03, "type": "loss of ethane"}]}

{"reactant": "C=C(O)C/C=N/NCC", "reactions_ev": [{"product": "C=C=O.C=CNNCC", "barrier": 1.86, "reaction_energy": 1.21, "error": 0.03, "type": "loss of ketene"}, {"product": "CCN/N=C/CC(C)=O", "barrier": 2.65, "reaction_energy": -0.44, "error": 0.03, "type": "[1,3] hydrogen shift"}]}

{"reactant": "C1=COPC=C1.O=C(O)C12[CH-][S+]1O2", "reactions_ev": [{"product": "O=C(O)[C@]12OS[C@H]1[C@H]1C=C[C@@H]2OP1", "barrier": 1.04, "reaction_energy": -1.42, "error": 0.04}, {"product": "O=C(OC1C=COPC1)C12[CH-][S+]1O2", "barrier": 1.34, "reaction_energy": -0.59, "error": 0.04, "type": "addition"}, {"product": "O[C@]1([C@]23[CH-][S+]2O3)O[C@@H]2C=C[C@H]1PO2", "barrier": 1.49, "reaction_energy": -0.09, "error": 0.04, "type": "[4+2] cycloaddition"}, {"product": "OC(O)(C1C=COP=C1)C12[CH-][S+]1O2", "barrier": 1.56, "reaction_energy": -0.07, "error": 0.04, "type": "addition"}, {"product": "O[C@]1(C23[CH-][S+]2O3)O[C@@H]2C=C[C@H]1PO2", "barrier": 1.63, "reaction_energy": -0.09, "error": 0.04, "type": "[4+2] cycloaddition"}, {"product": "O=C(OC1CC=COP1)C12[CH-][S+]1O2", "barrier": 1.67, "reaction_energy": -0.4, "error": 0.04, "type": "addition"}]}

{"reactant": "N#CC1=CCC1.NC(=O)CO", "reactions_ev": [{"product": "N#C[C@]1([C@@](N)(O)CO)C=CC1", "barrier": 1.9, "reaction_energy": 0.1, "error": 0.03, "type": "addition"}, {"product": "N#C[C@H]1CC[C@@H]1OC(=N)CO", "barrier": 2.24, "reaction_energy": -0.3, "error": 0.03, "type": "addition"}, {"product": "N[C@]1(CO)N=C=C2CC[C@H]2O1", "barrier": 2.25, "reaction_energy": 2.08, "error": 0.03, "type": "[4+2] cycloaddition"}, {"product": "N#C[C@]1(O[C@@H](N)CO)C=CC1", "barrier": 2.7, "reaction_energy": 0.75, "error": 0.03, "type": "addition"}]}